[1,2] shift of a group, calculated (gas phase, no zero-point energy; closed-shell steps only)

(barrier, reaction energy; eV)
BC(N)C/C=C\C | C/C=C\C[BH2-]C=[NH2+] | 0.51 ± 0.02 | 0.10 ± 0.02
CC1=C(F)N(S)N(C)C1 | CC1=C(F)N=[SH]N(C)C1 | 2.03 ± 0.09 | 0.05 ± 0.03
N=CC(=S)C(N)=O | [CH]NC(=S)C(N)=O | 2.57 ± 0.02 | 1.67 ± 0.02
CCOC1(C)CNSNC1 | CCOC1(C)CN[NH+]([S-])C1 | 2.55 ± 0.09 | 1.28 ± 0.03
C=CC([O-])O | [CH2-]C(O)C=O | 1.16 ± 0.01 | 0.76 ± 0.01
C/C=C1/C(F)=CC(N)N1OS | C/C=C1/C(F)=CC(N)N1[SH]=O | 0.58 ± 0.09 | -1.34 ± 0.03